Easiest reactions found, calculated (gas phase, no zero-point energy; relative to separate molecules; ±0.7 kcal/mol)

Reactions of BCNC.C=C/N=C(\F)Cl

| product | barrier (kcal/mol) | reaction energy (kcal/mol) | kind |
|---|---|---|---|
| CNCBC/C=N\C(F)Cl | 17.7 | -32.9 | addition |